Computed reactions and their energies (electronic energies, gas phase; reactants and products apart; closed-shell steps only; from a machine-learned potential)

{
 "reactant": "Cl[BH-]1C=[NH+]NOC1",
 "reactions_kj_mol": [
  {
   "product": "ClB1CNNOC1",
   "reaction_energy": -83,
   "error": 2,
   "type": "[1,2] hydrogen shift"
  },
  {
   "product": "C[B-]1(Cl)C=[NH+]NO1",
   "reaction_energy": -161,
   "error": 2
  },
  {
   "product": "Cl[BH-]1CN=[NH+]OC1",
   "reaction_energy": 14,
   "error": 2,
   "type": "[1,2] hydrogen shift"
  },
  {
   "product": "N=[NH+]/C=[B-](/Cl)CO",
   "reaction_energy": -187,
   "error": 2
  }
 ]
}


{
 "reactant": "CC1=C=C(N)S1.C[C@@H]1C[C@]1(F)S",
 "reactions_kj_mol": [
  {
   "product": "CC1=CC(=N)S1.C[C@@H]1C[C@]1(F)S",
   "reaction_energy": -218,
   "error": 4
  }
 ]
}


{
 "reactant": "COC=C(O)O.NCC#CON",
 "reactions_kj_mol": [
  {
   "product": "COCC(O)(O)C(=C=CN)ON",
   "reaction_energy": -168,
   "error": 4,
   "type": "addition"
  }
 ]
}


{
 "reactant": "N#C[Si@@](F)(/C=C/O)[C@@H]1S[C@@H]1N",
 "reactions_kj_mol": [
  {
   "product": "N#C[Si](F)(/C=C/O)S/C=C\\N",
   "reaction_energy": -65,
   "error": 3
  },
  {
   "product": "N#C[Si@@](F)(/C=C/O)[C@H](S)C=N",
   "reaction_energy": 17,
   "error": 3
  },
  {
   "product": "N#C[Si](F)(/C=C/O)/C=C(\\N)S",
   "reaction_energy": -18,
   "error": 3
  }
 ]
}


{
 "reactant": "C#CC1(CC)CON(C)C1=N",
 "reactions_kj_mol": [
  {
   "product": "C#CC(CC)(CO)C(=N)N=C",
   "reaction_energy": -90,
   "error": 3
  }
 ]
}


{
 "reactant": "CCCCCC(C)(O)OC",
 "reactions_kj_mol": [
  {
   "product": "CCCCCC(C)=O.CO",
   "reaction_energy": 44,
   "error": 2,
   "type": "loss of methanol"
  },
  {
   "product": "C=C(CCCCC)OC.O",
   "reaction_energy": 75,
   "error": 2,
   "type": "loss of water"
  },
  {
   "product": "C.CCCCCC(=O)OC",
   "reaction_energy": -21,
   "error": 2,
   "type": "loss of methane"
  },
  {
   "product": "C=O.CCCCCC(C)O",
   "reaction_energy": 84,
   "error": 2,
   "type": "loss of formaldehyde"
  },
  {
   "product": "C.CCCC/C=C(\\O)OC",
   "reaction_energy": 90,
   "error": 2,
   "type": "loss of methane"
  }
 ]
}


{
 "reactant": "C=C[C@@](C=O)(SC)[C@@](C)(O)Cl",
 "reactions_kj_mol": [
  {
   "product": "C=CC(C=O)(SC)C(C)=O.Cl",
   "reaction_energy": 36,
   "error": 3,
   "type": "loss of hydrogen chloride"
  },
  {
   "product": "C=CC(C=O)(SC)C(=C)O.Cl",
   "reaction_energy": 84,
   "error": 3,
   "type": "loss of hydrogen chloride"
  },
  {
   "product": "C/C=C(/C=O)SC.CC(=O)Cl",
   "reaction_energy": 1,
   "error": 3
  },
  {
   "product": "C=C(O)Cl.C=C/C(=C\\O)SC",
   "reaction_energy": 128,
   "error": 3
  },
  {
   "product": "C=C[C@]1(SC)[C@H](O)O[C@@]1(C)Cl",
   "reaction_energy": 51,
   "error": 3
  },
  {
   "product": "C/C=C(\\C=O)SC.C=C(O)Cl",
   "reaction_energy": 102,
   "error": 3
  }
 ]
}


{
 "reactant": "C[C@@H]1C2=NCOC(=O)[C@@H]21",
 "reactions_kj_mol": [
  {
   "product": "C/C=C1/C2C(=O)OCN12",
   "reaction_energy": -31,
   "error": 3,
   "type": "[1,3] shift of a group"
  }
 ]
}


{
 "reactant": "C=CCP.C[Si@@]1(S)C[C@H]1O",
 "reactions_kj_mol": [
  {
   "product": "C[Si@@]1(SCCCP)C[C@H]1O",
   "reaction_energy": -86,
   "error": 3,
   "type": "addition"
  },
  {
   "product": "C[C@@H](CP)O[C@@H]1C[Si@@]1(C)S",
   "reaction_energy": -81,
   "error": 3,
   "type": "addition"
  }
 ]
}


{
 "reactant": "CCOC(O)Cl.CS/C=C/NN",
 "reactions_kj_mol": [
  {
   "product": "CCO[C@@H](Cl)O[C@H](CSC)NN",
   "reaction_energy": -68,
   "error": 4,
   "type": "addition"
  },
  {
   "product": "CCO[C@@H](Cl)O[C@H](CNN)SC",
   "reaction_energy": -33,
   "error": 4,
   "type": "addition"
  }
 ]
}


{
 "reactant": "C=NC(F)CC.CPCN1N=CS1",
 "reactions_kj_mol": [
  {
   "product": "CCC(F)NCP(C)CN1N=CS1",
   "reaction_energy": -103,
   "error": 4,
   "type": "addition"
  }
 ]
}


{
 "reactant": "C[C@@H]1O[C@]2(C)CCCN[C@H]12",
 "reactions_kj_mol": [
  {
   "product": "CC1=CNCCC1.CC=O",
   "reaction_energy": 12,
   "error": 3,
   "type": "retro-[2+2] cycloaddition"
  },
  {
   "product": "C/C=C\\NCCCC(C)=O",
   "reaction_energy": -23,
   "error": 3
  },
  {
   "product": "C=C1CCCN[C@@H]1[C@H](C)O",
   "reaction_energy": -27,
   "error": 3
  },
  {
   "product": "C=N[C@@H]1[C@H](C)O[C@]1(C)CC",
   "reaction_energy": 54,
   "error": 3
  }
 ]
}